Loss of ethane, calculated barrier and reaction energy (gas phase, electronic energies; products apart; closed-shell steps only)

barrier, reaction energy in kJ/mol
- CCC(S)C(=C=NN)NC → CC.CNC(=C=NN)C=S: 324 ± 3, 63 ± 3
- CC[C@](C)(O)[C@@]1(C)N=C1C → CC.CC(=O)C1(C)N=C1C: 364 ± 3, 38 ± 3
- CCC/C(N=O)=C(\C)F → C=C(F)C(=C)N=O.CC: 355 ± 3, 110 ± 3
- CC/C(O)=C(\O)SC → CC.CSC(O)=C=O: 395 ± 2, 163 ± 2
- CC[C@](O)(OC)[C@@H]1CN1C → CC.COC(=O)C1CN1C: 355 ± 3, 5 ± 3
- CC[C@H](N)[C@H](/C=C/Cl)ON → CC.N=CC(/C=C/Cl)ON: 432 ± 3, 90 ± 3
- CC[C@H](O)[C@H](C)OC → CC.COC(C)C=O: 392 ± 1, 71 ± 1
- C=C(CC)C1(C)CCCC1 → C#CC1(C)CCCC1.CC: 480 ± 2, 139 ± 2